Calculated reactions, lowest barriers found (gas phase, no zero-point energy; reactants and products apart; ±3 kJ/mol)

CCCBNC.NC#CO

| product | reaction energy (kJ/mol) | barrier (kJ/mol) |
|---|---|---|
| CCCB(NC)C(O)[C]N | -124 | 82 |
| CCCBNC/C(O)=[C-]\[NH3+] | 22 | 264 |

CO[C@](N)(Cl)CO[C@H](O)[SiH3]

| product | reaction energy (kJ/mol) | barrier (kJ/mol) |
|---|---|---|
| COC(=N)COC(O)[SiH3].Cl | 28 | 73 |
| COC(N)(Cl)CO.O=C[SiH3] | 56 | 198 |
| CO.N=C(Cl)COC(O)[SiH3] | 74 | 258 |